[R]CC(=O)Cl with methyl vinyl ether (addition): calculated barriers against R (gas phase, no zero-point energy; relative to separate molecules; lowest routes found; ±0.03 eV)

R = fluoromethyl: C=COC.O=C(Cl)CCF → COC(C)O/C(Cl)=C\CF

barrier, reaction energy (eV)
- vinyl  1.26  -0.25
- trifluoromethyl  1.33  -0.04
- fluoromethyl  1.40  -0.04
- chloromethyl  1.41  -0.09
- fluoro  1.53  0.00
- ethyl  1.59  0.01
- H  1.66  0.09